Computed reactions, easiest found (gas phase, electronic energies; products apart; ±3 kJ/mol)

{
  "reactant": "C[C@@H]1NC[C@H](S)N[C@]1(C)F",
  "reactions_kj_mol": [
    {
      "product": "C[C@@H]1NC[C@H]([S-])[NH2+][C@]1(C)F",
      "barrier": 176,
      "reaction_energy": 109,
      "type": "[1,3] hydrogen shift"
    },
    {
      "product": "C[C@@H]1NCC=N[C@]1(C)F.S",
      "barrier": 189,
      "reaction_energy": 90,
      "type": "loss of hydrogen sulfide"
    },
    {
      "product": "CN[C@@H](C)[C@@](C)(F)NC=S",
      "barrier": 334,
      "reaction_energy": 40
    }
  ]
}